Substitution at carbon, calculated barrier and reaction energy (gas phase, electronic energies; relative to the pair in contact; products in contact; closed-shell steps only; machine-learned potential)

barrier, reaction energy in eV
- CO/C=C/N(C)C.[Cl-] → CCl.CN(C)/C=C/[O-]: 1.62 ± 0.02, 1.26 ± 0.02
- CN(C)/C=C\CO.[Cl-] → CCl.C[N-]/C=C\CO: 1.91 ± 0.03, 1.60 ± 0.03
- CN(C)/C=C/S.[Br-] → CBr.C[N-]/C=C/S: 2.14 ± 0.02, 1.93 ± 0.02
- C=C[O-].CSC=C=O → CCC=O.O=C=C[S-]: 2.52 ± 0.02, -0.89 ± 0.02
- CC#[O+].O=C=C[N+](=O)[O-] → CO[N+](=O)C=C=O.[C-]#[O+]: 2.79 ± 0.03, 0.37 ± 0.03
- O=C=CCc1ccccc1.[Br-] → BrCc1ccccc1.C#C[O-]: 3.58 ± 0.10, 2.07 ± 0.04